Calculated reactions, lowest barriers found (gas phase, electronic energies; reactants and products apart; from a machine-learned potential)

CC[C@]1(N)C=C[C@H]1C
→ C/C=C\C=C(\N)CC: barrier 30.2 ± 0.6 kcal/mol, energy change -14.6 ± 0.6 kcal/mol
→ C/C=C/C=C(\N)CC: barrier 37.4 ± 0.6 kcal/mol, energy change -16.1 ± 0.6 kcal/mol
→ CC[C@]12N[C@H]1C[C@H]2C: barrier 87.1 ± 2.1 kcal/mol, energy change +7.4 ± 0.6 kcal/mol


C=NC(N)(CCl)C(C)=O
→ C=C1OCNC1(N)CCl: barrier 48.3 ± 0.6 kcal/mol, energy change +4.2 ± 0.6 kcal/mol
→ C=NC(N)(CCl)C(=C)O: barrier 76.9 ± 0.6 kcal/mol, energy change +10.3 ± 0.6 kcal/mol


CC/N=C/[C@H](C)[C@@H](S)NN
→ CC/N=C/[C@H](C)[C@@H]([S-])[NH2+]N: barrier 30.7 ± 0.7 kcal/mol, energy change +9.4 ± 0.7 kcal/mol
→ CC/N=C/C(C)/C=N/N.S: barrier 41.3 ± 0.7 kcal/mol, energy change +10.8 ± 0.7 kcal/mol
→ CC/C=N/CC.NNC=S: barrier 78.5 ± 0.7 kcal/mol, energy change +5.2 ± 0.7 kcal/mol
→ C/C=C(/S)NN.C=NCC: barrier 80.1 ± 2.1 kcal/mol, energy change +26.1 ± 0.7 kcal/mol
→ CCN1C[C@H](C)[C@@H](S)NN1: barrier 96.7 ± 0.7 kcal/mol, energy change +12.0 ± 0.7 kcal/mol


C1=COOOC1.O=C(O)OCO
→ O=C(OCO)OC1CCOOO1: barrier 29.4 ± 0.5 kcal/mol, energy change -17.5 ± 0.5 kcal/mol